Easiest reactions found, calculated (gas phase, electronic energies; relative to separate molecules; products apart, ions in contact; closed-shell steps only)

CCOC(=C=S)C(N)(O)CC
- CCC(N)=O.CCOC#CS: energy change 69 ± 3 kJ/mol; Ea = 130 ± 3 kJ/mol
- CCOC(=C=S)C(=O)CC.N: energy change 26 ± 3 kJ/mol; Ea = 182 ± 3 kJ/mol
- CCOC(=C=S)C(=N)CC.O: energy change 51 ± 3 kJ/mol; Ea = 201 ± 3 kJ/mol
- CC=O.CCC(N)(O)C#CS: energy change 77 ± 3 kJ/mol; Ea = 214 ± 3 kJ/mol
- CCO[C@@]1(C=S)O[C@]1(N)CC: energy change 6 ± 3 kJ/mol; Ea = 255 ± 9 kJ/mol
- CC[C@@](N)(O)[C@]12OCC[C@H]1S2: energy change -122 ± 3 kJ/mol; Ea = 256 ± 3 kJ/mol

C=NC(=N)NC.NCC1NS1
- CNC(=N)NCNCC1NS1: energy change -93 ± 3 kJ/mol; Ea = 170 ± 3 kJ/mol
- C/N=C(\[NH-])NC.NCC1N=[S+]1: energy change 189 ± 9 kJ/mol; Ea = 213 ± 9 kJ/mol

CCC(C)(C=O)C1CC1
- C=CCC(C)(C=O)CC: energy change -26 ± 2 kJ/mol; Ea = 291 ± 9 kJ/mol
- C=C(C)C(C)(C=O)CC: energy change -37 ± 2 kJ/mol; Ea = 322 ± 9 kJ/mol
- C=C(CC)C1CC1.C=O: energy change 125 ± 2 kJ/mol; Ea = 328 ± 2 kJ/mol
- CC[C@@H]1CC[C@@]1(C)C=O: energy change -26 ± 2 kJ/mol; Ea = 357 ± 9 kJ/mol

CC1(C(=O)Cl)C=C(S)N1
- C/C(=C/C(=N)S)C(=O)Cl: energy change -64 ± 3 kJ/mol; Ea = 107 ± 3 kJ/mol
- C[C@@]12NC(=S)[C@@H]1[C@@]2(O)Cl: energy change 47 ± 3 kJ/mol; Ea = 165 ± 3 kJ/mol
- CC1(C(=O)Cl)C=C([S-])[NH2+]1: energy change 34 ± 3 kJ/mol; Ea = 173 ± 3 kJ/mol
- C[C@@]12N=C(S)[C@@H]1[C@@]2(O)Cl: energy change 117 ± 3 kJ/mol; Ea = 196 ± 3 kJ/mol
- CC1(C(=O)Cl)CC(=S)N1: energy change -90 ± 3 kJ/mol; Ea = 209 ± 3 kJ/mol